Calculated reaction path (gas phase, no zero-point energy; ±0.5 kcal/mol)

Cl[C@H]1CCN[C@@H]1Br → Br.ClC1=CNCC1 (loss of hydrogen bromide)

Reactant (Å):
Cl 0.32 -1.54 -2.03
C -0.02 0.00 -1.19
C -1.18 -0.14 -0.20
C -0.51 -0.43 1.16
N 0.92 -0.42 0.86
C 1.16 0.32 -0.28
Br 1.05 2.36 0.02
H -0.17 0.74 -1.96
H -1.86 -0.93 -0.51
H -1.73 0.80 -0.17
H -0.77 0.35 1.88
H -0.80 -1.39 1.57
H 1.55 -0.28 1.63
H 2.15 0.22 -0.71

Transition state (Å), 28 kcal/mol above it:
Cl -0.07 -0.58 -2.76
C 0.07 -0.14 -1.09
C -1.11 -0.37 -0.15
C -0.44 -0.22 1.23
N 0.98 -0.51 0.93
C 1.22 -0.47 -0.36
Br 0.06 2.87 -0.57
H 0.19 1.19 -1.00
H -1.51 -1.38 -0.29
H -1.89 0.37 -0.30
H -0.52 0.81 1.58
H -0.81 -0.91 1.98
H 1.71 -0.42 1.62
H 2.22 -0.57 -0.75

Product (Å), at 20 kcal/mol:
Cl -0.12 -0.47 -2.79
C 0.04 -0.44 -1.08
C -1.13 -0.54 -0.15
C -0.45 -0.31 1.20
N 0.96 -0.69 0.98
C 1.19 -0.54 -0.40
Br 0.24 3.16 -0.53
H 0.46 1.77 -0.82
H -1.59 -1.53 -0.22
H -1.90 0.20 -0.36
H -0.52 0.75 1.47
H -0.89 -0.90 2.00
H 1.62 -0.21 1.57
H 2.19 -0.59 -0.79

Changing bonds at start, saddle and product (Å; atoms numbered as listed): C2–H8 1.08, 1.34, 2.27; C6–Br7 2.07, 3.54, 3.82; Br7–H8 2.84, 1.73, 1.43